Calculated relative energies of isomers, kcal/mol (gas phase, no zero-point energy; best shapes found; ±0.7 kcal/mol)

isomer,energy
N#CCCC1CCC(=O)O1,0.0
N#CCC1CCCC(=O)O1,4.2
N#CC/C=C/CCC(=O)O,9.7
O=C(O)CC/C=C/C1C=N1,52.1

isomer,energy
CN(C)C(=O)CC(C)(C)C,0.0
CN(C)/C(O)=C/C(C)(C)C,24.3
C[NH+](C)/C([O-])=C/C(C)(C)C,36.9
CN(C)[C@@H]1O[C@@H]1C(C)(C)C,40.8